Easiest reactions found, calculated (gas phase, electronic energies; relative to separate molecules; from a machine-learned potential, ±3 kJ/mol)

{
  "reactant": "C=COOOC.S=CC#CCl",
  "reactions_kj_mol": [
    {
      "product": "COOOCCC(Cl)=C=C=S",
      "reaction_energy": -158,
      "barrier": 118,
      "type": "addition"
    }
  ]
}

* * *

{
  "reactant": "COC1SSS1.O=COC#CO",
  "reactions_kj_mol": [
    {
      "product": "COC1SS[S+]1/C(=C\\[O-])OC=O",
      "reaction_energy": -166,
      "barrier": 228,
      "type": "addition"
    }
  ]
}